Computed reactions, easiest found (gas phase, no zero-point energy; reactants and products apart; closed-shell steps only; machine-learned potential, ±0.6 kcal/mol)

**C/N=C(/C)CCCCN**

| product | barrier (kcal/mol) | reaction energy (kcal/mol) | kind |
|---|---|---|---|
| C=C(CCCCN)NC | 63.7 | +2.6 | [1,3] hydrogen shift |
| C=CCC/C(C)=N\C.N | 72.9 | +14.2 | loss of ammonia |
| C=NC(=C)C.CCCN | 82.6 | +22.9 |  |
| C=N.CCC/C(C)=N\C | 105.8 | +21.0 |  |
| C/N=C(/C)CCC(C)N | 115.0 | -2.6 |  |

---

**C#CON=C=O.O=NC1BO1**

| product | barrier (kcal/mol) | reaction energy (kcal/mol) | kind |
|---|---|---|---|
| C#CON(C#[O+])[BH-]1OC1N=O | -2.5 | -5.6 | addition |
| C#CO/N=C1/OBOC1N=O | 14.3 | -79.8 |  |

---

**CC#CCN=N.N#C[C@H]1C[C@H]1N**

| product | barrier (kcal/mol) | reaction energy (kcal/mol) | kind |
|---|---|---|---|
| C=C=C(CN=N)C(=N)[C@H]1C[C@H]1N | 40.2 | -7.3 | addition |

---

**CC1(C(C)(CN)ON)CC1**

| product | barrier (kcal/mol) | reaction energy (kcal/mol) | kind |
|---|---|---|---|
| C/C(=C\N)ON.CC1CC1 | 110.9 | +23.3 |  |